Easiest computed reactions found for COCCOCOC, by partner (gas phase, electronic energies; reactants and products apart; closed-shell steps only; machine-learned potential)

| partner | products | barrier (kcal/mol) | reaction energy (kcal/mol) |
|---|---|---|---|
| ozone | COCOCCOCOOO | 22 ± 2 | -49 ± 1 |
| dimethylborane | COCCOC(OC)B(C)C.[H][H] | 36 ± 1 | +8 ± 1 |
| hydroxyborane | COC.COCCOBO | 45 ± 1 | -44 ± 1 |
| hydrazine | CO.COCCOCNN | 69 ± 1 | -3 ± 1 |
| phosphine | COCCOCO.CP | 81 ± 2 | -13 ± 1 |
| methanol | COCOCC(C)OC.O | 101 ± 1 | -15 ± 1 |